Computed reactions, easiest found (gas phase, no zero-point energy; products apart, ions in contact; from a machine-learned potential, ±0.8 kcal/mol)

Reactant: CCC#COC(C)(N)C(C)C
Product: CC(=N)C(C)C.CCC=C=O
Barrier: 15.6 kcal/mol
Reaction energy: -10.9 kcal/mol

Reactant: CCC#COC(C)(N)C(C)C
Product: C=C(N)C(C)C.CCC=C=O
Barrier: 25.1 kcal/mol
Reaction energy: -6.9 kcal/mol

Reactant: CCC#COC(C)(N)C(C)C
Product: C/C=C\[C]OC(C)(N)C(C)C
Barrier: 70.8 kcal/mol
Reaction energy: 21.9 kcal/mol

Reactant: CCC#COC(C)(N)C(C)C
Product: C=C(OC#CCC)C(C)C.N
Barrier: 77.6 kcal/mol
Reaction energy: 23.0 kcal/mol

Reactant: CCC#COC(C)(N)C(C)C
Product: CCC#COC(C)([NH3+])[C-](C)C
Barrier: 83.0 kcal/mol
Reaction energy: 82.4 kcal/mol

Reactant: CN1CN(CBr)C1N
Product: C=NCN(C)C=[NH2+].[Br-]
Barrier: 24.3 kcal/mol
Reaction energy: -7.6 kcal/mol

Reactant: CN1CN(CBr)C1N
Product: CNCN(C=N)CBr
Barrier: 54.9 kcal/mol
Reaction energy: -10.9 kcal/mol

Reactant: CN1CN(CBr)C1N
Product: CN(C=N)CNCBr
Barrier: 62.9 kcal/mol
Reaction energy: -11.0 kcal/mol